Calculated reactions, lowest barriers found (electronic energies, gas phase; relative to separate molecules; products apart, ions in contact; closed-shell steps only; from a machine-learned potential)

# C=C(NO)C1(N)CC1
  N=C(CO)C1(N)CC1   activation energy 51 ± 1 kcal/mol, ΔE = -39 ± 1 kcal/mol  ([1,3] shift of a group)
  C/C(=N/O)C1(N)CC1   activation energy 52 ± 1 kcal/mol, ΔE = -13 ± 1 kcal/mol  ([1,3] hydrogen shift)
  C=C(NO)C1([NH3+])[CH-]C1   activation energy 76 ± 1 kcal/mol, ΔE = 68 ± 1 kcal/mol  ([1,3] hydrogen shift)

# B1CCC12CN2.OC1CSCO1
  O[C@@]1(BCC[C@@H]2CN2)CSCO1   activation energy 34 ± 1 kcal/mol, ΔE = -26 ± 1 kcal/mol

# CNC[C@@H](Cl)[C@@H](N)NC
  CN/C=C/C(N)[NH2+]C.[Cl-]   activation energy 61 ± 1 kcal/mol, ΔE = 2 ± 1 kcal/mol  (loss of chloride)
  C/N=C\C(Cl)CNC.N   activation energy 65 ± 1 kcal/mol, ΔE = 16 ± 1 kcal/mol  (loss of ammonia)
  CNC(N)C1CNC1.Cl   activation energy 77 ± 1 kcal/mol, ΔE = 25 ± 1 kcal/mol  (loss of hydrogen chloride)

# CCOc1onnc1Br
  C=C.O=C1ON=NC1Br   activation energy 48 ± 1 kcal/mol, ΔE = 17 ± 1 kcal/mol  (loss of ethylene)
  C=C.Oc1onnc1Br   activation energy 62 ± 1 kcal/mol, ΔE = 19 ± 1 kcal/mol  (loss of ethylene)
  BrC1=NNOC12CCO2   activation energy 86 ± 1 kcal/mol, ΔE = 24 ± 1 kcal/mol
  C[C@@H]1O[C@]12ONN=C2Br   activation energy 92 ± 1 kcal/mol, ΔE = 28 ± 1 kcal/mol
  C[C@@H]1O[C@@]12ONN=C2Br   activation energy 93 ± 1 kcal/mol, ΔE = 30 ± 1 kcal/mol

# CC[C@@](S)(NBr)O[C@H](C)O
  CC[C@@]([S-])([NH2+]Br)O[C@H](C)O   activation energy 22 ± 1 kcal/mol, ΔE = 8 ± 1 kcal/mol  ([1,3] hydrogen shift)
  CC(O)O.CCC(=S)NBr   activation energy 37 ± 1 kcal/mol, ΔE = 4 ± 1 kcal/mol
  CC/C(=N\Br)OC(C)O.S   activation energy 39 ± 1 kcal/mol, ΔE = 0 ± 1 kcal/mol  (loss of hydrogen sulfide)
  C/C=C(/NBr)OC(C)O.S   activation energy 42 ± 1 kcal/mol, ΔE = 20 ± 1 kcal/mol  (loss of hydrogen sulfide)
  CC=O.CCC(O)(S)NBr   activation energy 46 ± 1 kcal/mol, ΔE = 11 ± 1 kcal/mol  (loss of acetaldehyde)

# NC1(N2OP2)NO1.NCOC1CC1
  NC[O+](C1CC1)[PH]([O-])=NC1(N)NO1   activation energy 13 ± 2 kcal/mol, ΔE = -73 ± 1 kcal/mol

# C=NSC1CP(N)O1
  C=CSN=C.NP=O   activation energy 37 ± 1 kcal/mol, ΔE = 6 ± 1 kcal/mol  (retro-[2+2] cycloaddition)
  C1NSC2CP(N1)O2   activation energy 50 ± 1 kcal/mol, ΔE = -7 ± 1 kcal/mol
  C=NSC(O)CP=N   activation energy 53 ± 1 kcal/mol, ΔE = 26 ± 1 kcal/mol
  CN=S.NP12=CC1O2   activation energy 57 ± 1 kcal/mol, ΔE = 46 ± 2 kcal/mol
  C=NSC=O.C=PN   activation energy 61 ± 1 kcal/mol, ΔE = 32 ± 1 kcal/mol  (retro-[2+2] cycloaddition)
  C=COP(N)SN=C   activation energy 61 ± 1 kcal/mol, ΔE = 1 ± 1 kcal/mol
  NP1OC2CCN1S2   activation energy 66 ± 1 kcal/mol, ΔE = -27 ± 1 kcal/mol

# C=C1COC(C)(Cl)P1C
  C=C1COC(=C)P1C.Cl   activation energy 37 ± 1 kcal/mol, ΔE = 22 ± 1 kcal/mol  (loss of hydrogen chloride)
  C=C1COC(C)(C)P1Cl   activation energy 37 ± 1 kcal/mol, ΔE = -13 ± 1 kcal/mol
  C=C(Cl)OC/C(C)=P\C   activation energy 72 ± 1 kcal/mol, ΔE = 26 ± 1 kcal/mol
  C=C(Cl)P(C)C(=C)CO   activation energy 75 ± 1 kcal/mol, ΔE = 17 ± 1 kcal/mol